Calculated reactions, lowest barriers found (gas phase, no zero-point energy; reactants and products apart; closed-shell steps only)

{"reactant": "C/C=C(\\O)SS.N#CC1=C(N)N1", "reactions_kcal_mol": [{"product": "CC[C@](O)(SS)[C@@]1(C#N)N=C1N", "reaction_energy": -60.8, "barrier": 9.2, "error": 0.9, "type": "addition"}, {"product": "C[C@H](C(O)=S)[C@]1(C#N)N[C@]1(N)S", "reaction_energy": -62.7, "barrier": 25.4, "error": 2.2}]}

* * *

{"reactant": "N/C(O)=C1\\CS[C@H](F)[C@@H](N)N1", "reactions_kcal_mol": [{"product": "N[C@H]1N/C(=C(/[NH3+])[O-])CS[C@@H]1F", "reaction_energy": 23.8, "barrier": 44.7, "error": 0.8, "type": "[1,3] hydrogen shift"}, {"product": "N.N/C(O)=C1\\CSC(F)C=N1", "reaction_energy": 5.5, "barrier": 52.6, "error": 0.8, "type": "loss of ammonia"}, {"product": "N/C(O)=C1\\CS[C@H](F)[C@@H]([NH3+])[N-]1", "reaction_energy": 45.2, "barrier": 53.2, "error": 0.8, "type": "[1,3] hydrogen shift"}, {"product": "N=C(O)[C@@H]1CS[C@H](F)[C@@H](N)N1", "reaction_energy": -9.7, "barrier": 62.4, "error": 0.8, "type": "[1,3] hydrogen shift"}, {"product": "N=CC(F)SC/C(N)=C(\\N)O", "reaction_energy": 13.4, "barrier": 63.4, "error": 0.8}, {"product": "N=C(CSC(F)CN)C(N)=O", "reaction_energy": -11.4, "barrier": 65.0, "error": 0.8}]}

* * *

{"reactant": "CNC(C)(CF)C(F)=C(C)C", "reactions_kcal_mol": [{"product": "C=C(NC)C(CF)=C(C)C.F", "reaction_energy": 4.6, "barrier": 78.0, "error": 0.8, "type": "loss of hydrogen fluoride"}, {"product": "C.C=C(C)/C(F)=C(/CF)NC", "reaction_energy": 17.9, "barrier": 80.3, "error": 0.8, "type": "loss of methane"}]}

* * *

{"reactant": "C=C(C)C#CC(=C)C(C)NN", "reactions_kcal_mol": [{"product": "C=C(C)C=C=C1CNNC1C", "reaction_energy": -12.7, "barrier": 59.2, "error": 0.9}, {"product": "CC1=C=C=C(C(C)NN)CC1", "reaction_energy": 34.1, "barrier": 88.1, "error": 2.1, "type": "ring closure (ring of 6)"}]}

* * *

{"reactant": "CNC1(C)SSN=C1C", "reactions_kcal_mol": [{"product": "CN/C(C)=C(\\C)N=S=S", "reaction_energy": 18.4, "barrier": 25.6, "error": 0.6, "type": "ring opening"}, {"product": "CC1=NS[NH+](C)C1(C)[S-]", "reaction_energy": 30.6, "barrier": 52.8, "error": 2.1, "type": "[1,3] shift of a group"}, {"product": "CNC(=S)C(C)(C)N=S", "reaction_energy": 23.3, "barrier": 62.3, "error": 2.1}, {"product": "C=C1SSN=C1C.CN", "reaction_energy": 18.6, "barrier": 69.9, "error": 0.6, "type": "loss of methylamine"}, {"product": "CN1[C@@]2(C)NSS[C@@]12C", "reaction_energy": 24.5, "barrier": 78.1, "error": 0.7}]}

* * *

{"reactant": "CC1ON=C=C1NO", "reactions_kcal_mol": [{"product": "CC=O.N#C[C]NO", "reaction_energy": -31.9, "barrier": 1.8, "error": 0.6, "type": "retro-[3+2] cycloaddition"}, {"product": "CC1ON=C/C1=[NH+]\\[O-]", "reaction_energy": -41.8, "barrier": 3.6, "error": 0.6, "type": "[1,4] hydrogen shift"}]}

* * *

{"reactant": "CCCSC1=CCO1", "reactions_kcal_mol": [{"product": "C=CC(=O)SCCC", "reaction_energy": -35.8, "barrier": 23.5, "error": 0.6, "type": "ring opening"}, {"product": "C=CC.S=C1CCO1", "reaction_energy": 2.9, "barrier": 41.4, "error": 0.6, "type": "loss of propene"}, {"product": "C#CSCCC.C=O", "reaction_energy": 21.9, "barrier": 62.9, "error": 0.6, "type": "retro-[2+2] cycloaddition"}]}

* * *

{"reactant": "C#COC(N)(F)C=O", "reactions_kcal_mol": [{"product": "C=C=O.N=C(F)C=O", "reaction_energy": -18.2, "barrier": 19.9, "error": 0.6, "type": "loss of ketene"}, {"product": "N/C(F)=C\\OC=C=O", "reaction_energy": -3.5, "barrier": 27.4, "error": 0.6, "type": "[3,3] sigmatropic shift"}, {"product": "C#CO.N=C(F)C=O", "reaction_energy": 15.4, "barrier": 44.7, "error": 2.1}, {"product": "C=C=O.NC(F)=C=O", "reaction_energy": 2.1, "barrier": 50.0, "error": 0.6, "type": "loss of ketene"}, {"product": "C#COC(=N)C=O.F", "reaction_energy": 11.2, "barrier": 52.7, "error": 0.6, "type": "loss of hydrogen fluoride"}]}